Computed reactions, easiest found (gas phase, no zero-point energy; products apart; closed-shell steps only)

**O[C@@H]1[C@@H](S)O[C@]12C[C@H](F)CO2**

| product | reaction energy (kcal/mol) | barrier (kcal/mol) |
|---|---|---|
| O[C@H](C=S)[C@]1(O)C[C@H](F)CO1 | -9.7 ± 0.8 | 40.3 ± 0.8 |
| O/C=C1\CC(F)CO1.O=CS | 11.7 ± 0.8 | 42.8 ± 0.8 |
| F.O[C@@H]1[C@@H](S)O[C@]12C=CCO2 | 13.8 ± 0.8 | 61.4 ± 0.8 |
| F.O[C@@H]1[C@@H](S)O[C@]12CC=CO2 | 11.9 ± 0.8 | 67.4 ± 0.8 |
| F[C@@H]1CO[C@]2(C=C(S)O2)C1.O | 19.6 ± 0.8 | 83.4 ± 0.8 |

**C=NC(C)(CC)SCN**

| product | reaction energy (kcal/mol) | barrier (kcal/mol) |
|---|---|---|
| CCC1(C)NCNCS1 | -12.5 ± 0.6 | 47.1 ± 0.6 |
| C=N.C=NC(C)(S)CC | 19.8 ± 0.6 | 51.1 ± 0.7 |
| C=C(CC)SCN.C=N | 22.4 ± 0.6 | 70.4 ± 0.6 |

**C#CC1(C)C=CN(CC)C1**

| product | reaction energy (kcal/mol) | barrier (kcal/mol) |
|---|---|---|
| C#CC1(C)CC=NC1.C=C | 16.8 ± 0.7 | 59.3 ± 0.8 |
| C#C.CCn1ccc(C)c1 | 1.6 ± 0.7 | 63.6 ± 0.7 |
| C#CC1(C)C=CNC1.C=C | 23.3 ± 0.7 | 75.5 ± 0.7 |
| C#C[C@@]1(C)C[C@@H]1/C=N\CC | 15.9 ± 0.7 | 88.8 ± 2.1 |
| C#C[C@@]1(C)[C@@H]2CN(CC)[C@@H]21 | 34.7 ± 0.7 | 96.8 ± 2.1 |